Dissociation, calculated (gas phase, electronic energies; products in contact; closed-shell steps only; machine-learned potential)

(barrier, reaction energy; kcal/mol)
CSNNC#CCC=O → C[S-].N=[NH+]C#CCC=O: 48.4 ± 2.1, 45.7 ± 2.1
N[C@H]1C(O)=C1[C@H](N)Cl → NC1C(O)=C1C=[NH2+].[Cl-]: 16.1 ± 0.6, 3.3 ± 0.6
NCC(=O)N(N)S → NCC(=O)N=[NH2+].[SH-]: 43.0 ± 2.1, 42.1 ± 2.1
CO/C(C)=N\N(C)OO → CN=[N+]=C(C)OC.[O-]O: 33.3 ± 2.1, 31.6 ± 2.1
C=C1C=CC(=O)NC1Cl → C=C1C=CC(=O)[NH+]=C1.[Cl-]: 34.3 ± 0.7, 32.8 ± 0.6
CC#CSNS → CC#C[S-].N=[SH+]: 42.0 ± 2.0, 39.7 ± 2.0